[1,3] hydrogen shift: 6 computed examples (gas phase, electronic energies; closed-shell steps only; ±0.7 kcal/mol)

barrier, reaction energy in kcal/mol
CC(=O)N/C=C\C(C=O)P(C)C | CC(=O)/N=C/CC(C=O)P(C)C | 79.8 | +9.3
C=C(F)N/C(=N/C)C(O)=S | C=C(F)N/C(=N/C)C(=O)S | 33.5 | -1.2
FCN1CC=CCC1S | FC[NH+]1CC=CCC1[S-] | 37.2 | +22.1
N/C=C/C(O)C=O | N=CCC(O)C=O | 65.0 | -2.8
NC(=O)/C=C/C(C=O)CF | NC(O)=C=CC(C=O)CF | 64.9 | +38.5
CC(C=O)/C=C/S | CC(C=O)CC=S | 58.6 | -0.8